Computed reactions and their energies (gas phase, electronic energies; relative to separate molecules; products apart, ions in contact; closed-shell steps only)

[O-]/C(F)=N/[CH2:1][O:2]C(F)(F)F>>FC(F)(F)[O-:2].O=C(F)N=[CH2:1]
broken C1-O2
ΔE = -6 ± 3 kJ/mol

[O-]/[C:2](=N/[CH2:1][O:3]C(F)(F)F)[F:4]>>FC(F)(F)[O-:3].O=[C:2]=N[CH2:1][F:4]
broken C1-O3, C2-F4; formed C1-F4
ΔE = -22 ± 3 kJ/mol

C1[N:3]2C(=[CH2:2])[C:4]12[NH2:5].C=COC(=S)[NH2:1]>>C1[N:3]=C([CH3:2])[C:4]1=[NH:5].C=COC(=S)[NH2:1]
broken N1-H6, N3-C4, N5-H7; formed N1-H7, H6-C2
ΔE = -143 ± 4 kJ/mol

C=C1N2CC12[NH2:3].C=CO[C:1](=S)[NH2:2]>>C=CO[C:1](=S)[NH:3]C12CN1C2=C.[NH3:2]
broken C1-N2, N3-H4; formed C1-N3, N2-H4
ΔE = 10 ± 4 kJ/mol

CC[C@@H:1]1[S:2][C@@H:3](C)[C@H:4]1N>>CC/[CH:1]=[CH:4]\N.C[CH:3]=[S:2]
broken C1-S2, C3-C4
ΔE = 110 ± 2 kJ/mol

CC(C#CN(C#[C:2]N)CF)=[CH2:1]>>CC1=C=C=[N+](CF)[C-]=[C:2](N)[CH2:1]1
formed C1-C2
ΔE = 90 ± 4 kJ/mol

C=C(C)[C:1]#[C:2]N(CF)[C:3]#C[NH2:4]>>C=C(C)/[CH:1]=[C:2]1\N(CF)[C:3]1=C=[NH:4]
broken N4-H5; formed C1-H5, C2-C3
ΔE = -19 ± 3 kJ/mol

C=C(C)C#CN(C#[C:1][NH2:2])CF>>C=C(C)C#CN([C][CH:1]=[NH:2])CF
broken N2-H3; formed C1-H3
ΔE = 57 ± 3 kJ/mol

C=C1CC[SiH2]C(=[C:1]=N[OH:2])C1C>>C=C1CC[SiH2]/C(=[CH:1]\N=[O:2])C1C
broken O2-H3; formed C1-H3
ΔE = 5 ± 3 kJ/mol

CC1C(=C=N[OH:3])[SiH2]CC[C:2]1=[CH2:1]>>C[C@@H]1C2=C=N[O:3][CH2:1][C@H:2]1CC[SiH2]2
broken O3-H4; formed C1-O3, C2-H4
ΔE = 230 ± 3 kJ/mol

NCC1=C[S:1][CH2:2]1>>NCC(C=[S:1])=[CH2:2]
broken S1-C2
ΔE = -21 ± 2 kJ/mol

C1=C(C[NH2:1])[CH2:3][S:2]1>>C(=C1C[NH2+:1][CH2:3]1)[S-:2]
broken S2-C3; formed N1-C3
ΔE = 168 ± 2 kJ/mol

FC/C(=N/Cl)C1=C[CH2:1][CH2:2]1>>FC/C(=N/Cl)C(C=[CH2:1])=[CH2:2]
broken C1-C2
ΔE = -25 ± 3 kJ/mol

FC/C(=[N:1]/[Cl:2])[C:3]1=[CH:4]CC1>>FCC1=[N:1][C@:3]12CC[C@H:4]2[Cl:2]
broken N1-Cl2; formed N1-C3, Cl2-C4
ΔE = -5 ± 3 kJ/mol

F[CH2:1]/C(C1=CCC1)=[N:2]/Cl>>F/[CH:1]=C(\C1=CCC1)[NH:2]Cl
broken C1-H3; formed N2-H3
ΔE = 43 ± 3 kJ/mol

FC/C(C1=[CH:2]C[CH2:3]1)=[N:1]/Cl>>FC/C(=C1\[C@@H:2]2C[C@H:3]12)[NH:1]Cl
broken C3-H4; formed N1-H4, C2-C3
ΔE = 143 ± 3 kJ/mol

FC/C(C1=C[CH2:2]C1)=[N:1]/Cl>>FC/C(=C1/C=[CH:2]C1)[NH:1]Cl
broken C2-H3; formed N1-H3
ΔE = 44 ± 3 kJ/mol

FC/C(C1=C[CH2:2]C1)=[N:1]/Cl>>FC/C(=C1\C=[CH:2]C1)[NH:1]Cl
broken C2-H3; formed N1-H3
ΔE = 45 ± 3 kJ/mol

CO[PH:1]C(C)F.PC(=S)C1=[CH:2]N1>>C/[O+]=[P:1]/C(C)F.P/C([S-])=C1\N[CH2:2]1
broken P1-H3; formed H3-C2
ΔE = -49 ± 9 kJ/mol

COP[CH:1](C)F.PC(=S)C1=[CH:2]N1>>C[O+]=[PH]=[C:1](C)F.P/C([S-])=C1\N[CH2:2]1
broken C1-H3; formed H3-C2
ΔE = 22 ± 9 kJ/mol

COPC(F)[CH3:1].PC(C1=[CH:3]N1)=[S:2]>>COP[C@@H](F)[CH2:1][C@@H:3]1N/C1=C(\P)[SH:2]
broken C1-H4; formed C1-C3, H4-S2
ΔE = -213 ± 4 kJ/mol

COP[CH:1](C)F.PC(C1=[CH:3]N1)=[S:2]>>COP[C@:1](C)(F)[C@@H:3]1N/C1=C(\P)[SH:2]
broken C1-H4; formed C1-C3, H4-S2
ΔE = -216 ± 4 kJ/mol